Easiest reactions found, calculated (gas phase, electronic energies; closed-shell steps only; ±0.7 kcal/mol)

reaction, reaction energy, barrier (kcal/mol)
C/N=C1\N[SiH](C)CPC1=O -> C/N=C1\N[SiH](C)CP=C1O | -6.8 | 45.9
C/N=C1\N[SiH](C)CPC1=O -> C/N=C1\N2[Si@@H](C)CP[C@]12O | +29.3 | 65.2
C/N=C1\N[SiH](C)CPC1=O -> CNC1=[NH+][SiH](C)C=[PH]=C1[O-] | +29.6 | 67.2
C/N=C1\N[SiH](C)CPC1=O -> C/N=C(/C=O)N[SiH](C)C=P | +16.5 | 73.2
C=C/C=C(\CN)N(C)C -> CN(C)C1=CCCNC1 | -10.4 | 59.4
C=C/C=C(\CN)N(C)C -> C=C/[C-]=C(\CN)[NH+](C)C | +59.6 | 69.5
C=C/C=C(\CN)N(C)C -> CC1C=C(N(C)C)CN1 | -11.2 | 88.1